Calculated barriers (gas phase, electronic energies; relative to separate molecules; closed-shell steps only)

CNC(=O)CC(C)C
* C/N=C(/O)CC(C)C, barrier 193 ± 2 kJ/mol
* CN/C(O)=C/C(C)C, barrier 293 ± 2 kJ/mol
* COC(=N)CC(C)C, barrier 308 ± 2 kJ/mol
* C[NH2+]/C([O-])=C/C(C)C, barrier 312 ± 2 kJ/mol
* C=C(C)C.CN[C]O, barrier 347 ± 2 kJ/mol
* CC(C)C.CN=C=O, barrier 361 ± 2 kJ/mol

* * *

CC(=O)NCC1CCC1
* C/C(O)=N\CC1CCC1, barrier 191 ± 3 kJ/mol
* C.O=C=NCC1CCC1, barrier 359 ± 3 kJ/mol
* C=C1CCC1.CC(N)=O, barrier 374 ± 3 kJ/mol
* C1=CCC1.CNC(C)=O, barrier 375 ± 9 kJ/mol
* C1CCC1.C=NC(C)=O, barrier 418 ± 3 kJ/mol

* * *

CC(CO)C(O)=C=S
* C/C=C(/O)C=S.C=O, barrier 170 ± 2 kJ/mol
* OC[C@H]1C[C@@]1(O)C=S, barrier 182 ± 9 kJ/mol
* CC(CO)C(=O)C=S, barrier 224 ± 9 kJ/mol
* C[C@H]1COC(=S)[C@H]1O, barrier 234 ± 2 kJ/mol
* C=CCO.OC#CS, barrier 267 ± 2 kJ/mol
* C/C=C\O.OC#CS, barrier 273 ± 2 kJ/mol
* C=C(C)C(O)=C=S.O, barrier 297 ± 2 kJ/mol
* C=O.CCC(O)=C=S, barrier 390 ± 2 kJ/mol

* * *

N#CSNCl.N=C(CO)CO
* N=C(CO)COC(=N)SNCl, barrier 234 ± 3 kJ/mol
* OCC(CO)=NN[C]SNCl, barrier 314 ± 9 kJ/mol

* * *

C#CC(C)(CO)/C(C)=C/C
* C#C/C(C)=C(/C)CC.C=O, barrier 180 ± 2 kJ/mol
* C=C=C(C)/C(C)=C/C.C=O, barrier 192 ± 2 kJ/mol
* C=C[C@]1(C)C(=C)[C@@]1(C)CO, barrier 228 ± 2 kJ/mol
* C=C[C@]1(C)C(=C)[C@]1(C)CO, barrier 234 ± 2 kJ/mol
* C#C[C@]1(C)CO[C@]1(C)CC, barrier 284 ± 2 kJ/mol
* C=C=C(C)CO.CC#CC, barrier 301 ± 2 kJ/mol
* C/C=C(\C)C1(C)C=COC1, barrier 339 ± 2 kJ/mol
* C#CC(C)/C(C)=C/C.C=O, barrier 383 ± 2 kJ/mol

* * *

O=C(Cc1ccc(Cl)cc1)NCCO
* OCC/N=C(/O)Cc1ccc(Cl)cc1, barrier 211 ± 4 kJ/mol
* C=CO.N=C(O)Cc1ccc(Cl)cc1, barrier 281 ± 4 kJ/mol
* Cc1ccc(Cl)cc1.O=C=NCCO, barrier 373 ± 4 kJ/mol
* O=C1CC2=CC=C(Cl)CC2N1CCO, barrier 410 ± 4 kJ/mol
* OCCNC1=C[C@H]2C=CC(Cl)=C[C@@H]2O1, barrier 443 ± 9 kJ/mol
* C=NC(=O)Cc1ccc(Cl)cc1.CO, barrier 501 ± 4 kJ/mol

* * *

COCCNC(=O)Cc1ccc(C#N)cc1
* C=C1C=CC(C#N)=CC1.COCCN=C=O, barrier 327 ± 5 kJ/mol
* COCCN=C=O.Cc1ccc(C#N)cc1, barrier 369 ± 5 kJ/mol

* * *

C[SiH]1CCCC(C)(C)C1
* CCCC(C)(C)/C=[SiH]/C, barrier 405 ± 3 kJ/mol
* C/[SiH]=C/CCC(C)(C)C, barrier 409 ± 3 kJ/mol
* C=[SiH]CCCC(C)(C)C, barrier 410 ± 3 kJ/mol
* C=C(C)CCC[SiH](C)C, barrier 445 ± 3 kJ/mol
* CCC[SiH](C)C=C(C)C, barrier 467 ± 3 kJ/mol

* * *

CC1(C)CCC[SiH2]1
* C.C=C1CCC[SiH2]1, barrier 365 ± 9 kJ/mol
* CC(C)CCC=[SiH2], barrier 422 ± 2 kJ/mol

* * *

N[C@]1(CCO)C[C@H]1O
* CC(O)C(=N)CCO, barrier 227 ± 9 kJ/mol
* [NH3+][C@]1(CCO)[CH-][C@H]1O, barrier 292 ± 2 kJ/mol
* CC(N)(C=O)CCO, barrier 298 ± 2 kJ/mol
* N.OC/C=C1/CC1O, barrier 299 ± 2 kJ/mol
* NC1(CCO)C=C1.O, barrier 323 ± 2 kJ/mol
* C=O.C[C@@]1(N)C[C@H]1O, barrier 409 ± 2 kJ/mol

* * *

C=CCSC(=O)Cl
* C=CCOC(=S)Cl, barrier 189 ± 2 kJ/mol
* C=CCC(=O)SCl, barrier 229 ± 2 kJ/mol
* O=C1SCC1CCl, barrier 235 ± 2 kJ/mol
* Cl[C@]12C[C@H](CS1)O2, barrier 279 ± 2 kJ/mol
* C=CCSCl.[C-]#[O+], barrier 292 ± 2 kJ/mol

* * *

CC(=O)NCC(=O)NCS
* CC1=NCC(O)(NCS)O1, barrier 174 ± 3 kJ/mol
* CC1(O)NCC(=O)N1CS, barrier 221 ± 3 kJ/mol
* C=S.CC(=O)NCC(N)=O, barrier 222 ± 3 kJ/mol
* C=C1NCC(O)(NCS)O1, barrier 251 ± 3 kJ/mol
* C=NC(=O)CNC(C)=O.S, barrier 261 ± 3 kJ/mol
* C.O=C=NCC(=O)NCS, barrier 386 ± 3 kJ/mol